Easiest reactions found, calculated (electronic energies, gas phase; reactants and products apart; closed-shell steps only)

reaction, barrier, reaction energy (kcal/mol)
CN[C@H]1O[C@@H]1F.NC1=CBCC1>>C/[NH+]=C/C(F)O[BH-]1C=C(N)CC1  0.6 ± 0.8  -5.3 ± 0.8
C=C1CCC1(O)CNN>>C[C@]12CC[C@@]1(O)CNN2  56.3 ± 0.6  -19.6 ± 0.6
C=C1CCC1(O)CNN>>C=C(O)CNN.C=C=C  65.8 ± 0.7  29.5 ± 0.7
C=C1CCC1(O)CNN>>C=C1CCC1(O)C=N.N  66.4 ± 0.6  -14.5 ± 0.6
C=C1CCC1(O)CNN>>C=C(CC)C(=O)CNN  76.3 ± 0.6  -20.1 ± 0.6
C=C1CCC1(O)CNN>>C=C1CCC1=O.CNN  88.3 ± 0.7  11.9 ± 0.6
C=C=C(CCC)C(C)=N>>C=CC1(CCC)N=C1C  58.0 ± 2.1  10.9 ± 0.6
C=C=C(CCC)C(C)=N>>CCCc1cc[nH]c1C  70.5 ± 0.6  -39.2 ± 0.7
C=C=C(CCC)C(C)=N>>C=C=N.CC#CCCC  75.6 ± 0.6  34.5 ± 0.6
C=C=C(CCC)C(C)=N>>C=C=CCCC.CC#N  75.8 ± 0.6  10.5 ± 0.6
C=C=C(CCC)C(C)=N>>CCCC1=CCN=C1C  100.6 ± 0.7  -28.8 ± 0.6
C=C=C(CCC)C(C)=N>>C.C=C=C(C#N)CCC  101.9 ± 0.7  8.0 ± 0.6